Calculated reactions and barriers (electronic energies, gas phase; products apart; closed-shell steps only)

C1N[C@@H]([C@H:2]([NH2:1])[OH:3])NS1>>C1NC([CH:2]=[O:3])NS1.[NH3:1]
broken N1–C2, O3–H4; formed N1–H4
Ea = 183 ± 2 kJ/mol, reaction energy 55 ± 2 kJ/mol

C1N[C@@H]([C@H:2]([NH2:1])[OH:3])NS1>>C1NC([CH:2]=[NH:1])NS1.[OH2:3]
broken N1–H4, C2–O3; formed O3–H4
Ea = 228 ± 2 kJ/mol, reaction energy 60 ± 2 kJ/mol

N[C@H](O)[C@@H:1]1[NH:2]CS[NH:3]1>>NC(O)/[CH:1]=[N:3]/SC[NH2:2]
broken C1–N2, N3–H4; formed N2–H4
Ea = 240 ± 2 kJ/mol, reaction energy 21 ± 2 kJ/mol

* * *

CP(C)/[CH:4]=C/[C@H:3]1[CH2:1][C@@H:2]1S(C)(=O)=O>>CP(C)[CH2:4]/C=[CH:3]\[C:2](S(C)(=O)=O)=[CH2:1]
broken C1–C3, C2–H5; formed C4–H5
Ea = 246 ± 9 kJ/mol, reaction energy -16 ± 4 kJ/mol

CP(C)/C=[CH:3]/[C@H:2]1C[C@@H:1]1S(C)(=O)=[O:4]>>CP(C)C=[C:3]=[CH:2]C[CH:1]=S(C)(=O)[OH:4]
broken C1–C2, C3–H5; formed O4–H5
Ea = 388 ± 4 kJ/mol, reaction energy 227 ± 4 kJ/mol

* * *

N/C(C#[C:2]O)=C/[NH2:1]>>NC(=C=[CH:2]O)C=[NH:1]
broken N1–H3; formed C2–H3
Ea = 148 ± 2 kJ/mol, reaction energy -51 ± 2 kJ/mol

N/C=C(\C#C[OH:2])[NH2:1]>>N/C=C(\C#C[O-:2])[NH3+:1]
broken O2–H3; formed N1–H3
Ea = 161 ± 2 kJ/mol, reaction energy 40 ± 2 kJ/mol

N/C(C#C[OH:2])=[CH:1]/N>>NC(=C=C=[O:2])[CH2:1]N
broken O2–H3; formed C1–H3
Ea = 237 ± 2 kJ/mol, reaction energy -123 ± 2 kJ/mol

* * *

COC/[CH:3]=C/[C@@H:2]1C[C@H:1]1C(C)(C)C>>COC[C@H:3]1C=[CH:2]C[C@@H:1]1C(C)(C)C
broken C1–C2; formed C1–C3
Ea = 212 ± 9 kJ/mol, reaction energy -97 ± 2 kJ/mol